Isomers, calculated energies in kcal/mol (gas phase, no zero-point energy; best shapes found)

CC1C=CC(C=N)=[N+]1[O-] < C[C@@H]1[C@H]2ON=C(C=N)[C@@H]12 < C/C=C/C=C(/C=N)N=O < C/C=C/C=C(/C#[NH+])N[O-]
0.0, 9.8 ± 0.7, 24.2 ± 0.7, 64.9 ± 2.2

C/C=C(/C=O)NC < C/C=C(\C=O)NC < C/N=C1/COC1C < CNC1=COC1C < CCOC=C=NC
0.0, 0.9 ± 0.5, 21.1 ± 0.5, 30.3 ± 0.5, 33.7 ± 0.5

CSCCN=C=O < CSC1CNC1=O < NCC1SCC1=O < CSC(C=N)C=O < CSC(=C=O)CN < CSC1CN=C1O < CSC1CN1C=O < CSC1=C(O)NC1 < C=[NH+]/C([O-])=C/SC < C[SH+]C1CN=C1[O-]
0.0, 7.1 ± 0.5, 12.3 ± 0.5, 18.8 ± 0.5, 20.9 ± 0.5, 22.7 ± 0.5, 28.4 ± 0.5, 34.5 ± 0.5, 39.4 ± 0.5, 68.0 ± 0.5

CO[C@@H]1C(=O)N[C@H]1c1cccs1 < CO[C@H]1[C@H](c2cccs2)N1C=O < COC(=C=O)C(N)c1cccs1 < CO/C=C([O-])\[NH+]=C/c1cccs1
0.0, 19.2 ± 0.9, 25.5 ± 0.8, 41.1 ± 2.2